Computed reactions, easiest found (gas phase, electronic energies; reactants and products apart)

Reactant: CC(C)=C(C)C(O)CBO
Product: BO.C=C(O)C(C)=C(C)C
Reaction energy: 26.9 ± 0.7 kcal/mol
Barrier: 44.8 ± 0.7 kcal/mol

Reactant: CC(C)=C(C)C(O)CBO
Product: CBO.CC(C)=C(C)C=O
Reaction energy: 5.7 ± 0.7 kcal/mol
Barrier: 66.7 ± 2.1 kcal/mol

---

Reactant: BC(=O)C1CN1.FC(F)=C(F)Cl
Product: FC(Cl)C(F)(F)[BH-]1[O+]=C1C1CN1
Reaction energy: -45.4 ± 0.9 kcal/mol
Barrier: 1.9 ± 0.8 kcal/mol

---

Reactant: CC1=C=NC2(CO2)NC1
Product: C=C(C)C#N.N=C1CO1
Reaction energy: -21.8 ± 0.7 kcal/mol
Barrier: 22.2 ± 0.6 kcal/mol

Reactant: CC1=C=NC2(CO2)NC1
Product: CC1=C=NC(CO)=NC1
Reaction energy: -20.5 ± 0.7 kcal/mol
Barrier: 31.4 ± 0.6 kcal/mol

Reactant: CC1=C=NC2(CO2)NC1
Product: C=N.CC#C/N=C1/CO1
Reaction energy: 23.2 ± 0.7 kcal/mol
Barrier: 33.6 ± 0.7 kcal/mol

---

Reactant: C/C=C(\C)N(C(C)=O)C(O)=S
Product: CC/C(C)=N/C(C)=O.O=C=S
Reaction energy: -11.3 ± 0.8 kcal/mol
Barrier: 33.7 ± 0.8 kcal/mol

Reactant: C/C=C(\C)N(C(C)=O)C(O)=S
Product: CCC1(C)OC(C)=[N+]1C(=O)[S-]
Reaction energy: 15.0 ± 0.8 kcal/mol
Barrier: 42.5 ± 0.8 kcal/mol

Reactant: C/C=C(\C)N(C(C)=O)C(O)=S
Product: C/C=C(C)/N=C(\O)S.C=C=O
Reaction energy: 39.1 ± 0.8 kcal/mol
Barrier: 46.5 ± 0.8 kcal/mol

Reactant: C/C=C(\C)N(C(C)=O)C(O)=S
Product: CC/C(C)=N\C(C)=O.O=C=S
Reaction energy: -11.0 ± 0.8 kcal/mol
Barrier: 47.8 ± 0.8 kcal/mol

Reactant: C/C=C(\C)N(C(C)=O)C(O)=S
Product: C=C=CC.CC(=O)/N=C(/O)S
Reaction energy: 38.6 ± 0.8 kcal/mol
Barrier: 67.2 ± 0.8 kcal/mol